Easiest reactions found, calculated (electronic energies, gas phase; relative to separate molecules; products in contact)

product, reaction energy, barrier (kJ/mol)

**C=CC=C.CS(=O)(=O)Cl**
CS(=O)(=O)C/C=C\CCl	-83 ± 3	230 ± 9
C=CC(C)OS(=C)(=O)Cl	127 ± 3	234 ± 3
CS1(=O)=[O+]CC=CC1.[Cl-]	77 ± 3	260 ± 3
C=CCCOS(=C)(=O)Cl	137 ± 3	262 ± 3
C=CC1COS1(C)(=O)Cl	106 ± 3	262 ± 9
C=CC1CS(C)(=O)(Cl)O1	102 ± 3	270 ± 3

**C=CC=C.CSCS(=O)(=O)Cl**
C=CC(C)OS(=O)(Cl)=CSC	111 ± 3	218 ± 3

**C=CC=C.C=CCCS(=O)(=O)Cl**
C=CC(C)C/C=C/CS(=O)(=O)Cl	-96 ± 4	155 ± 4
C=C=CCC(C)CCS(=O)(=O)Cl	-49 ± 4	191 ± 4
C=C[C@H](C)[C@H](C=C)CS(=O)(=O)Cl	-86 ± 4	354 ± 4